[R]C(=O)C1CC1: calculated barriers for 10 substituents R (electronic energies, gas phase; closed-shell steps only; lowest routes found; machine-learned potential)

R = 4-chlorophenyl: O=C(c1ccc(Cl)cc1)C1CC1 → C=CCC(=O)c1ccc(Cl)cc1

| R | barrier (kcal/mol) | reaction energy (kcal/mol) |
|---|---|---|
| difluoromethyl | 61.6 ± 2.1 | -1.8 ± 0.6 |
| 4-methoxyphenyl | 63.2 ± 2.1 | -2.5 ± 0.5 |
| propynyl | 62.3 ± 2.0 | -2.2 ± 0.3 |
| H | 64.9 ± 2.0 | -2.2 ± 0.2 |
| isopropenyl | 64.1 ± 2.0 | -2.5 ± 0.3 |
| amino | 65.6 ± 2.0 | -3.2 ± 0.4 |
| 2-oxopropyl | 62.1 ± 2.0 | -2.1 ± 0.4 |
| 2-furyl | 62.5 ± 2.0 | -2.0 ± 0.4 |
| 4-cyanophenyl | 62.2 ± 2.2 | -2.2 ± 0.9 |
| 4-chlorophenyl | 62.5 ± 2.2 | -2.4 ± 0.8 |